Computed reactions, easiest found (gas phase, no zero-point energy; reactants and products apart; closed-shell steps only; machine-learned potential)

reactant: C=C/C=C/OC.O=C(CC(F)F)OO
product: C=C[C@H]1O[C@@H]1OC.O=C(O)CC(F)F
barrier: 13.8 ± 1.0 kcal/mol
reaction energy: -48.2 ± 1.0 kcal/mol

reactant: C=C/C=C/OC.O=C(CC(F)F)OO
product: CO[C@H]1C=CC[C@](CC(F)F)(OO)O1
barrier: 30.7 ± 1.0 kcal/mol
reaction energy: -11.2 ± 1.0 kcal/mol

reactant: C=C/C=C/OC.O=C(CC(F)F)OO
product: C/C=C\C(OC)C(F)(F)CC(=O)OO
barrier: 57.0 ± 1.0 kcal/mol
reaction energy: -19.3 ± 1.0 kcal/mol

reactant: C#[N+][O-].O=CCC(=O)OO
product: O=C(CC1OC=NO1)OO
barrier: 12.8 ± 0.7 kcal/mol
reaction energy: -37.6 ± 0.7 kcal/mol

reactant: C#[N+][O-].O=CCC(=O)OO
product: O=CCC1(OO)OC=NO1
barrier: 23.4 ± 0.7 kcal/mol
reaction energy: -26.1 ± 0.7 kcal/mol

reactant: C#[N+][O-].O=CCC(=O)OO
product: O=CCC(=O)O/N=C\OO
barrier: 38.0 ± 0.7 kcal/mol
reaction energy: -20.4 ± 0.7 kcal/mol

reactant: OCPCC12[BH2-]N1C=[NH+]2
product: N=C[N+]1=C(CPCO)[BH2-]1
barrier: 25.5 ± 0.7 kcal/mol
reaction energy: -13.1 ± 0.6 kcal/mol

reactant: OCPCC12[BH2-]N1C=[NH+]2
product: C=PCC1([BH2-][OH2+])N=CN1
barrier: 58.2 ± 0.6 kcal/mol
reaction energy: -9.2 ± 0.7 kcal/mol

reactant: OCPCC12[BH2-]N1C=[NH+]2
product: C=PCC12[BH2-]N1C=[NH+]2.O
barrier: 59.1 ± 0.6 kcal/mol
reaction energy: +8.9 ± 0.6 kcal/mol

reactant: BO.CC(=O)OO
product: CC(OO)OBO
barrier: 15.2 ± 0.5 kcal/mol
reaction energy: -36.4 ± 0.5 kcal/mol

reactant: BO.CC(=O)OO
product: CC=O.OBOO
barrier: 26.6 ± 0.5 kcal/mol
reaction energy: -19.8 ± 0.5 kcal/mol

reactant: BO.CC(=O)OO
product: O=C(CBO)OO.[H][H]
barrier: 43.5 ± 0.5 kcal/mol
reaction energy: -1.1 ± 0.5 kcal/mol

reactant: CC(C)CC(=O)OO.CN=[N+]=[N-]
product: CC(C)CC1(OO)N=NN(C)O1
barrier: 44.0 ± 0.8 kcal/mol
reaction energy: +27.5 ± 0.9 kcal/mol

reactant: N#CCC(C=O)C(=O)O
product: N#CC/C=C/O.O=C=O
barrier: 27.6 ± 0.6 kcal/mol
reaction energy: +0.7 ± 0.6 kcal/mol

reactant: N#CCC(C=O)C(=O)O
product: N#CC/C=C\O.O=C=O
barrier: 34.0 ± 0.6 kcal/mol
reaction energy: 0.0 ± 0.6 kcal/mol

reactant: N#CCC(C=O)C(=O)O
product: N=C1CC(C=O)C(=O)O1
barrier: 57.9 ± 0.7 kcal/mol
reaction energy: +0.9 ± 0.6 kcal/mol

reactant: N#CCC(C=O)C(=O)O
product: N#CC/C(=C/O)C(=O)O
barrier: 64.0 ± 0.7 kcal/mol
reaction energy: -5.0 ± 0.6 kcal/mol

reactant: N#CCC(C=O)C(=O)O
product: N#CCC(=C=O)C=O.O
barrier: 72.0 ± 0.6 kcal/mol
reaction energy: +29.8 ± 0.6 kcal/mol

reactant: C#CCC(=S)OC#N
product: C#CC=C=S.N=C=O
barrier: 37.6 ± 0.6 kcal/mol
reaction energy: -4.8 ± 0.6 kcal/mol

reactant: C#CCC(=S)OC#N
product: N#COc1cccs1
barrier: 52.8 ± 0.6 kcal/mol
reaction energy: -39.3 ± 0.6 kcal/mol

reactant: C#CCC(=S)OC#N
product: C#C/C=C(/S)OC#N
barrier: 60.2 ± 0.6 kcal/mol
reaction energy: +6.6 ± 0.6 kcal/mol

reactant: C#CCC(=S)OC#N
product: N#COC1C=C=CS1
barrier: 64.2 ± 0.6 kcal/mol
reaction energy: +32.1 ± 2.1 kcal/mol

reactant: CSCSC#CO
product: O/C=C1\CSCS1
barrier: 55.0 ± 2.1 kcal/mol
reaction energy: -41.4 ± 0.5 kcal/mol

reactant: CSCSC#CO
product: CSC[S+]=C=C[O-]
barrier: 56.6 ± 0.5 kcal/mol
reaction energy: +7.7 ± 0.5 kcal/mol

reactant: CSCSC#CO
product: C=S.CSC#CO
barrier: 71.0 ± 2.1 kcal/mol
reaction energy: +28.1 ± 0.5 kcal/mol

reactant: NCC(C=O)Cc1ccc(F)cc1
product: O=C[C@H]1CN[C@]2(C=CC(F)=CC2)C1
barrier: 72.9 ± 0.9 kcal/mol
reaction energy: +22.1 ± 0.9 kcal/mol

reactant: NCC(C=O)Cc1ccc(F)cc1
product: O=C[C@H]1CN[C@@H]2C=C(F)C=C[C@H]2C1
barrier: 78.6 ± 0.9 kcal/mol
reaction energy: +20.0 ± 0.9 kcal/mol

reactant: NCC(C=O)Cc1ccc(F)cc1
product: NC[C@H]1CC2=C[C@@H]3C(F)=C[C@H]2O[C@H]13
barrier: 86.7 ± 1.0 kcal/mol
reaction energy: +78.7 ± 1.0 kcal/mol

reactant: NCC(C=O)Cc1ccc(F)cc1
product: C=N.O=CCCc1ccc(F)cc1
barrier: 101.3 ± 0.9 kcal/mol
reaction energy: +22.4 ± 0.9 kcal/mol

reactant: O[C@]12C[C@H]1N2F
product: F.O=C1CC=N1
barrier: 4.2 ± 0.4 kcal/mol
reaction energy: -76.6 ± 0.4 kcal/mol

reactant: O[C@]12C[C@H]1N2F
product: C=C/C(O)=N/F
barrier: 20.9 ± 0.4 kcal/mol
reaction energy: -56.2 ± 0.4 kcal/mol

reactant: CN=[N+]=[N-].O=C(CO)OO
product: CN1N=NOC1(CO)OO
barrier: 24.3 ± 0.7 kcal/mol
reaction energy: +10.1 ± 0.7 kcal/mol

reactant: CCO.CSCC(=O)OO
product: CCOC(O)(CSC)OO
barrier: 36.1 ± 0.7 kcal/mol
reaction energy: -4.4 ± 0.7 kcal/mol